Computed reactions, easiest found (electronic energies, gas phase; relative to separate molecules; products apart, ions in contact)

reaction, barrier, reaction energy (kJ/mol)
Br.CCCOC(=O)OC >> CCCOC(O)(Br)OC  66 ± 3  51 ± 3
Br.CCCOC(=O)OC >> CCCOC(=O)Br.CO  139 ± 3  53 ± 3
Br.CCCOC(=O)OC >> CCCO.COC(=O)Br  140 ± 3  55 ± 3
Br.COC(=O)OCSC >> COC(O)(Br)OCSC  65 ± 3  47 ± 3
Br.COC(=O)OCSC >> CO.CSCOC(=O)Br  135 ± 3  57 ± 3
Br.COC(=O)OCSC >> COC(=O)Br.CSCO  136 ± 3  41 ± 3
Br.COC(=O)OCSC >> CBr.CSCOC(=O)O  234 ± 3  -29 ± 3
Br.COC(=O)OC >> COC(O)(Br)OC  66 ± 2  38 ± 2
Br.COC(=O)OC >> CO.COC(=O)Br  138 ± 2  55 ± 2
Br.COC(=O)OC >> CBr.COC(=O)O  233 ± 2  -28 ± 2
Br.COC(=O)OC >> CO.COC#[O+].[Br-]  343 ± 9  327 ± 9
C=CO.COCOC(=O)OC >> C=COC(O)(OC)OCOC  160 ± 2  19 ± 2
C=CO.COCOC(=O)OC >> CO[C@]1(O)C[C@H](O)COCO1  313 ± 2  -49 ± 2
C=CO.COCOC(=O)OC >> COC(=O)OC(CCO)OC  406 ± 2  -106 ± 2